Loss of methanol, calculated (gas phase, no zero-point energy; relative to separate molecules; products apart, ions in contact; closed-shell steps only; from a machine-learned potential)

reaction energy, barrier in kJ/mol
C=C(COC(C)=O)OC → C#CCOC(C)=O.CO: +154 ± 2, 351 ± 2
COC(=O)C1CC12C=C[C+](C(F)(F)F)C=C2 → CO.O=C=C1CC12C=C[C+](C(F)(F)F)C=C2: +211 ± 5, 300 ± 5
COC(S)/C(F)=C/N → CO.N/C=C(\F)C=S: +32 ± 2, 160 ± 2
CO[C@]1(N)C=CC[C@H](Cl)O1 → CO.NC1=CC=CC(Cl)O1: +56 ± 3, 219 ± 3
COC(C)(Cl)ON → C=C(Cl)ON.CO: +121 ± 2, 326 ± 2
CC(C)C(O)(S)CO → CC(C)C(O)=S.CO: +51 ± 2, 338 ± 2
CC[C@H](F)[C@](C)(Cl)OC → CC/C(F)=C(/C)Cl.CO: +87 ± 3, 340 ± 3
COC1(F)CCN(C)C=C1Cl → CO.C[N+]1=CCC(F)=C(Cl)[CH-]1: +204 ± 3, 291 ± 3
C=C(COC(C)=O)OC → C=C=COC(C)=O.CO: +153 ± 2, 358 ± 2
COCC[SiH2]C → CO.C[SiH]1CC1: +106 ± 2, 334 ± 2
COCC=N.NO → C=C[NH-].CO.[NH2+]=O: +182 ± 9, 281 ± 2
COC(C)N=C(C)C → C=C(C)/N=C\C.CO: +89 ± 2, 236 ± 2